[3,3] sigmatropic shift, calculated barrier and reaction energy (gas phase, electronic energies; closed-shell steps only)

barrier, reaction energy in kcal/mol
- C=C1OOC=C1C → CC1(C=O)CC1=O: 11.0 ± 2.0, -37.7 ± 0.3
- C#CC1[SiH2]C1=C=C → C1=CCC#C[SiH2]C=1: 16.7 ± 0.6, -26.6 ± 0.5
- O=C=C1SC12CC2=S → C=C1SC(=O)C2=C1S2: 18.9 ± 0.6, -17.6 ± 0.6
- C#C[C@H](F)N1C(=S)[C@@H]1F → FC=C=CSC1=NC1F: 27.8 ± 0.6, -2.1 ± 0.6
- C=CCC(N)/N=C/[SiH3] → C=CCC([SiH3])/N=C/N: 37.5 ± 0.6, -9.5 ± 0.6
- C/C=C(\O)CCN=O → C=NOC(C)C(=C)O: 38.7 ± 0.6, -6.7 ± 0.6
- C=CC(C)(N)CN=C → C=NCC/C=C(/C)N: 40.5 ± 0.6, -7.2 ± 0.6
- C=C(C)SC(CC)/C(F)=N/N → CC/C=C(\F)N(N)CC(C)=S: 40.5 ± 0.8, 14.2 ± 0.8
- C=C[C@]1(N=C)S[C@@H]1C#N → C=NC1=CCN=C=CS1: 42.1 ± 0.6, 26.1 ± 0.7
- C=C1C[Si@H](C)C(=C)[C@H]1F → C=C1CC/C(=[SiH]/C)C1F: 79.0 ± 0.6, 26.0 ± 0.6